Calculated relative energies of isomers, kcal/mol (electronic energies, gas phase; best shapes found; ±0.6 kcal/mol)

CS(=O)(=O)C/C(C=O)=C\O  0.0
CS(=O)(=O)CC(C=O)C=O  3.9
C=S1(=O)CC(C=O)C(O)O1  42.3
CS1(=O)=CC(C=O)C(O)O1  46.2
CS(=O)(O)=CC(C=O)C=O  46.8

---

CC#CC1CO[SiH2]C1  0.0
CC1=CC(C=O)C[SiH2]1  0.3
Cc1cc(C[SiH3])co1  1.8
CC(=C=CC[SiH3])C=O  30.4
CC#CC(C=O)C[SiH3]  36.0
CC1=C=C(C[SiH3])CO1  62.2